Lowest calculated barriers found (gas phase, no zero-point energy; reactants and products apart; closed-shell steps only; machine-learned potential)

reaction, barrier, reaction energy (kcal/mol)
C=[N+](C)[O-].CC(=O)C=C=O>>CC(=O)/C=C1\OCN(C)O1,2 ± 1,-21 ± 1
C=[N+](C)[O-].CC(=O)C=C=O>>C=C(C=C=O)OCN(C)O,32 ± 1,1 ± 1
C=[N+](C)[O-].CC(=O)C=C=O>>C=NC.CC(=O)C=O.[C-]#[O+],57 ± 2,-29 ± 1
Nc1ccc(C=C=O)cc1>>[NH2+]=C1C=C=C(/C=C/[O-])C=C1,73 ± 2,66 ± 2
Nc1ccc(C=C=O)cc1>>N=C1C=CC(C=C=O)=CC1,81 ± 1,27 ± 1